Calculated reaction energies (gas phase, no zero-point energy; products apart; ±0.03 eV)

# CC#CC(C)(C)[SiH](C)C

| product | reaction energy (eV) | kind |
|---|---|---|
| CC(C)=C=C(C)[SiH](C)C | -0.16 | [1,3] shift of a group |
| C=[SiH]C.CC=C=C(C)C | 2.29 |  |
| C=C=C=C(C)C.C[SiH2]C | 1.69 |  |
| CC#C[Si](C)(C)C(C)C | -0.64 |  |
| C=[SiH]C.CC#CC(C)C | 2.27 |  |